Calculated reaction energies (gas phase, no zero-point energy; relative to separate molecules; ±4 kJ/mol)

**C=[O+][O-].O=[N+]([O-])c1ccc(-c2ccccn2)cc1**
* O=[N+]([O-])c1ccc(-c2cccc[n+]2CO[O-])cc1, reaction energy -24 kJ/mol  (addition)
* O=[N+]([O-])C1=C[C@@H]2COO[C@]2(c2ccccn2)C=C1, reaction energy -133 kJ/mol  ([3+2] cycloaddition)
* O=[N+]([O-])c1ccc(C2=C[C@@H]3OOC[C@@H]3C=N2)cc1, reaction energy -135 kJ/mol  ([3+2] cycloaddition)

**C/C=C(\Cl)NF.CN1NC1(C)O**
* CC[C@@](Cl)(NF)O[C@@]1(C)NN1C, reaction energy -76 kJ/mol  (addition)

**C=CC(=C)C.c1ccc(-c2ccco2)nc1**
* C=C[C@@]1(C)C[C@H]2C=C[C@]1(c1ccccn1)O2, reaction energy -25 kJ/mol  ([4+2] cycloaddition)

**C#CCc1ccccn1.O=CO**
* C=C(Cc1ccccn1)OC=O, reaction energy -112 kJ/mol  (addition)
* C#CCC1=N[C@@H]2C=C[C@H]1[C@H](O)O2, reaction energy 111 kJ/mol  ([4+2] cycloaddition)
* C#CCC1=C[C@@H]2C=CN1[C@@H](O)O2, reaction energy 188 kJ/mol  ([4+2] cycloaddition)
* C#CCC1=CC(OC=O)CC=N1, reaction energy 73 kJ/mol  (addition)